Isomers by computed energy, kcal/mol (gas phase, no zero-point energy; best shapes found; ±0.6 kcal/mol)

CC[C@H]1NC(=O)N[C@H]1C < CC[C@H]1N=C(O)N[C@H]1C < CC[C@@H](N=C=O)[C@H](C)N
0.0, 16.0, 18.1